Computed reactions and their energies (gas phase, no zero-point energy; products apart; closed-shell steps only; from a machine-learned potential, ±0.6 kcal/mol)

{
  "reactant": "COCC(C)(C)CBr",
  "reactions_kcal_mol": [
    {
      "product": "CCC(C)(Br)COC",
      "reaction_energy": 0.9
    },
    {
      "product": "C=C(C)C.COCBr",
      "reaction_energy": 23.3
    },
    {
      "product": "Br.CC1(C)CCOC1",
      "reaction_energy": 3.8,
      "type": "loss of hydrogen bromide"
    },
    {
      "product": "C.CC(C)(C=O)CBr",
      "reaction_energy": 0.3,
      "type": "loss of methane"
    },
    {
      "product": "C=O.CC(C)(C)CBr",
      "reaction_energy": 9.5,
      "type": "loss of formaldehyde"
    },
    {
      "product": "C.C=C(C)CBr.C=O",
      "reaction_energy": 31.1
    },
    {
      "product": "CC(Br)C(C)(C)CO",
      "reaction_energy": -10.7
    }
  ]
}
{
  "reactant": "C=NCC(=C=C=S)C(O)CN",
  "reactions_kcal_mol": [
    {
      "product": "C=N.C=NC/C(C=C=S)=C\\O",
      "reaction_energy": 9.1
    },
    {
      "product": "C=NCC(=S)C#CC(O)CN",
      "reaction_energy": 3.4,
      "type": "[3,3] sigmatropic shift"
    },
    {
      "product": "OC1CNCNCC1=C=C=S",
      "reaction_energy": -10.7
    },
    {
      "product": "NCC1OCNCC1=C=C=S",
      "reaction_energy": -9.9
    },
    {
      "product": "NC[C@H](O)[C@H]1C#CSCN=C1",
      "reaction_energy": 11.7
    }
  ]
}
{
  "reactant": "CCS/C(C=N)=C/CN",
  "reactions_kcal_mol": [
    {
      "product": "CCSC(/C=C/N)=C/N",
      "reaction_energy": -7.8,
      "type": "[1,5] hydrogen shift"
    },
    {
      "product": "CCS/C(=C/N)C1CN1",
      "reaction_energy": 7.3
    },
    {
      "product": "CCSC1=CCNC1N",
      "reaction_energy": -10.4
    },
    {
      "product": "CCSC1=CNC1CN",
      "reaction_energy": 15.4,
      "type": "ring closure (ring of 4)"
    },
    {
      "product": "CCS/C=C/CNC=N",
      "reaction_energy": -6.1
    },
    {
      "product": "CCS/C(=[C-]/C[NH3+])C=N",
      "reaction_energy": 62.0,
      "type": "[1,3] hydrogen shift"
    }
  ]
}